Calculated reactions and barriers (gas phase, electronic energies; relative to separate molecules; ±0.9 kcal/mol)

reactant: C[CH:3]1N=[C:4]1CBr.ONC/[N:1]=[CH:2]/F
product: C[C:3]1=N[C@:4]1(CBr)[C@@H:2](F)[NH:1]CNO
bonds: broken C3–H5; formed N1–H5, C2–C4
barrier: 34.8 kcal/mol
reaction energy: -27.4 kcal/mol